Easiest reactions found, calculated (gas phase, electronic energies; products apart; closed-shell steps only)

# C/C=C\C/N=C\Cl
→ Cl.[C-]#[N+]C/C=C\C: reaction energy 18 ± 1 kcal/mol, activation energy 37 ± 1 kcal/mol
→ C[C@@H]1[C@@H](Cl)N2C[C@@H]12: reaction energy 18 ± 1 kcal/mol, activation energy 67 ± 2 kcal/mol

# C=COC(=O)CC/C(Cl)=N/C
→ C#C.C/N=C(\Cl)CCC(=O)O: reaction energy 28 ± 1 kcal/mol, activation energy 61 ± 1 kcal/mol
→ C=COC(=O)C/C=C(/Cl)NC: reaction energy 12 ± 1 kcal/mol, activation energy 72 ± 1 kcal/mol
→ C=CO/C(O)=C\C/C(Cl)=N/C: reaction energy 27 ± 1 kcal/mol, activation energy 75 ± 1 kcal/mol
→ C=CO[C@@H]1CC[C@@](Cl)(N=C)O1: reaction energy 19 ± 1 kcal/mol, activation energy 87 ± 1 kcal/mol
→ C/N=C(\Cl)[C@@H]1CC(=O)O[C@H]1C: reaction energy -20 ± 1 kcal/mol, activation energy 88 ± 1 kcal/mol

# O=C1C(=O)C2=C1CO2
→ C=C1C(=O)C(=O)C1=O: reaction energy -43 ± 1 kcal/mol, activation energy 24 ± 1 kcal/mol

# CC1(CN)COOCO1
→ CC(CN)(CO)OC=O: reaction energy -68 ± 1 kcal/mol, activation energy 40 ± 2 kcal/mol
→ C[C@@]1(OCO)CO[C@@H]1N: reaction energy -43 ± 1 kcal/mol, activation energy 51 ± 2 kcal/mol